Computed reactions and their energies (gas phase, no zero-point energy; products apart; closed-shell steps only; ±0.6 kcal/mol)

**C=CN1CCCC1**

| product | reaction energy (kcal/mol) |
|---|---|
| C=CCC/N=C\C | 11.4 |
| C=C[NH+]1C[CH-]CC1 | 79.3 |

---

**CC[Si](C)(C)C/C(C)=C\P**

| product | reaction energy (kcal/mol) |
|---|---|
| C=C(C)C=P.CC[SiH](C)C | 29.6 |
| CC[Si](C)(C)CC(C)C=P | 4.5 |
| CC1(CP)CC[Si](C)(C)C1 | -11.3 |
| C=[Si](C)CC.CC(C)=CP | 54.5 |
| C.C=[Si](CC)C/C(C)=C\P | 52.3 |

---

**C#C/C=C\CBr**

| product | reaction energy (kcal/mol) |
|---|---|
| C=CC=C=CBr | 1.4 |
| C=C=C/C=C/Br | 0.2 |
| C=C=C/C=C\Br | -0.6 |

---

**C=C(C(C)C)C(C)(S)ON**

| product | reaction energy (kcal/mol) |
|---|---|
| C/C(S)=C(\C)C(C)C.N=O | 23.6 |
| CC(C)[C@]1(C)S[C@]1(C)ON | -8.6 |
| C=C(C(C)=S)C(C)C.NO | 12.2 |
| CC(C)[C@H]1CNO[C@]1(C)S | -16.1 |

---

**CSC1(S)NS1**

| product | reaction energy (kcal/mol) |
|---|---|
| CSC(=S)NS | -24.5 |
| CSC(=S)[NH2+][S-] | 2.5 |
| C[SH+]C1([S-])NS1 | 28.7 |
| CSNC(=S)S | -25.5 |
| CSC1=NS1.S | 17.3 |

---

**CCCN(C#CN)C(S)CS**

| product | reaction energy (kcal/mol) |
|---|---|
| CCC[N+](=C=CN)C([S-])CS | 19.3 |
| C=CC.NC=C=NC(S)CS | 10.6 |
| CCCN=C=CN.S/C=C\S | 10.2 |
| C[C@H]1CN([C@H](S)CS)[C][C@@H]1N | -5.1 |
| CCCN([C]C=N)C(S)CS | 8.9 |
| CCCNC#CN.S/C=C/S | 22.8 |
| C=S.CCCN(C#CN)CS | 32.6 |

---

**C=CC/C=C/CBr**

| product | reaction energy (kcal/mol) |
|---|---|
| Br.C=C/C=C/C=C | 12.2 |
| C[C@H]1C[C@H]1/C=C/Br | 6.1 |
| C[C@H]1C[C@@H]1/C=C/Br | 5.1 |
| BrC[C@H]1C[C@H]2C[C@@H]12 | 10.6 |
| C#CCBr.C=CC | 38.7 |
| C#C.C=CCCBr | 39.5 |
| C=C/C=C/CCBr | -4.3 |
| C=C/C=C\CCBr | -3.3 |
| BrCC1C=CCC1 | -18.2 |

---

**C[C@]1(C#N)C[C@H]2C[C@]21O**

| product | reaction energy (kcal/mol) |
|---|---|
| C=CC/C(O)=C(\C)C#N | -17.2 |
| CC(=C=N)CC1CC1=O | 26.8 |
| C[C@@H]1C[C@](C)(C#N)C1=O | -21.3 |
| CC(=C=N)CC1C=C1O | 43.8 |
| C[C@H](C#N)C[C@H]1CC1=O | 0.2 |